Calculated reaction energies (electronic energies, gas phase; relative to separate molecules; machine-learned potential, ±0.8 kcal/mol)

{"reactant": "C#C/C=C/C#N.C=CC(=C)C", "reactions_kcal_mol": [{"product": "C#C[C@@H]1CC=C(C)C[C@H]1C#N", "reaction_energy": -43, "type": "[4+2] cycloaddition"}, {"product": "C#C[C@@H]1CC(C)=CC[C@H]1C#N", "reaction_energy": -43, "type": "[4+2] cycloaddition"}, {"product": "C=C(C)[C@@H]1CC=C=C[C@@H]1C#N", "reaction_energy": -11, "type": "[4+2] cycloaddition"}, {"product": "C#C/C=C/C1=NCC(C)=CC1", "reaction_energy": -25, "type": "[4+2] cycloaddition"}, {"product": "C#C[C@@H]1C=C=NC[C@]1(C)C=C", "reaction_energy": 26, "type": "[4+2] cycloaddition"}]}

{"reactant": "C=CC(=C)C.CC(=O)N/C=C/C#N", "reactions_kcal_mol": [{"product": "CC(=O)N[C@@H]1CC(C)=CC[C@H]1C#N", "reaction_energy": -42, "type": "[4+2] cycloaddition"}, {"product": "C=CC(=C)CC(C#N)CNC(C)=O", "reaction_energy": -19, "type": "addition"}]}